Lowest calculated barriers found (gas phase, no zero-point energy; relative to separate molecules; products apart, ions in contact; closed-shell steps only)

From C[C@@H]1N(C)[C@]2(CO)CCCN12
- C/C=N/C.OCC1=NCCC1: barrier 281 ± 3 kJ/mol   energy change 11 ± 3 kJ/mol  (retro-[2+2] cycloaddition)
- C=CN1CCCC1(CO)NC: barrier 287 ± 3 kJ/mol   energy change -12 ± 3 kJ/mol
- C[C@H]1N2CCC[C@](O)(C2)N1C: barrier 355 ± 3 kJ/mol   energy change -63 ± 3 kJ/mol
- CCCN1/C(=C/O)N(C)C1C: barrier 392 ± 3 kJ/mol   energy change 77 ± 3 kJ/mol

* * *

From CCSN.N#C/C=N\O
- CCSN.N#CCN=O: barrier 173 ± 3 kJ/mol   energy change 69 ± 3 kJ/mol  (hydrogen shift, carried by another molecule)
- CCSNC(C#N)NO: barrier 226 ± 3 kJ/mol   energy change -28 ± 3 kJ/mol  (addition)

* * *

From C=NC1(C)NCCCO1
- C=N/C(C)=N/CCCO: barrier 211 ± 3 kJ/mol   energy change 31 ± 3 kJ/mol
- C=N/C(C)=N\CCCO: barrier 224 ± 3 kJ/mol   energy change 30 ± 3 kJ/mol
- C=N.CC1=NCCCO1: barrier 247 ± 3 kJ/mol   energy change 42 ± 3 kJ/mol
- C=NC(=C)NCCCO: barrier 263 ± 3 kJ/mol   energy change 61 ± 3 kJ/mol
- C=NCCCNC(C)=O: barrier 294 ± 3 kJ/mol   energy change -56 ± 3 kJ/mol
- C=CCOC(C)(N)N=C: barrier 315 ± 3 kJ/mol   energy change 64 ± 3 kJ/mol
- C=CCNC(C)(O)N=C: barrier 357 ± 3 kJ/mol   energy change 51 ± 3 kJ/mol

* * *

From C/N=C(\C)OCC(N)O
- C/N=C(\C)OCC=O.N: barrier 183 ± 3 kJ/mol   energy change 59 ± 3 kJ/mol  (loss of ammonia)
- CN[C@@]1(C)N[C@H](O)CO1: barrier 215 ± 3 kJ/mol   energy change -2 ± 3 kJ/mol
- C/N=C(\C)OCC=N.O: barrier 251 ± 3 kJ/mol   energy change 64 ± 3 kJ/mol  (loss of water)
- C/N=C(\C)O/C=C\N.O: barrier 264 ± 3 kJ/mol   energy change 67 ± 3 kJ/mol  (loss of water)

* * *

From CC(=O)OCCCP(C)(C)=O
- CC(=O)[O-].C[P+]1(C)CCCO1: barrier 196 ± 3 kJ/mol   energy change 127 ± 3 kJ/mol
- CC1(O)OCCC=P(C)(C)O1: barrier 214 ± 3 kJ/mol   energy change 194 ± 3 kJ/mol
- CC(=O)OCCC=P(C)(C)O: barrier 244 ± 3 kJ/mol   energy change 147 ± 3 kJ/mol  ([1,3] hydrogen shift)
- C=P(C)(O)CCCOC(C)=O: barrier 246 ± 3 kJ/mol   energy change 154 ± 3 kJ/mol  ([1,3] hydrogen shift)
- C=C=O.CP(C)(=O)CCCO: barrier 329 ± 3 kJ/mol   energy change 158 ± 3 kJ/mol  (loss of ketene)

* * *

From CP(C)CCCCN
- C=CCCP(C)C.N: barrier 308 ± 2 kJ/mol   energy change 59 ± 2 kJ/mol  (loss of ammonia)
- C=CCP(C)C.CN: barrier 360 ± 9 kJ/mol   energy change 99 ± 2 kJ/mol  (loss of methylamine)

* * *

From CC1=C[C@@]23N[C@@]12O3
- CC1=CC(=O)N[C]1: barrier 24 ± 2 kJ/mol   energy change -320 ± 2 kJ/mol
- CC1=C[C]NC1=O: barrier 25 ± 2 kJ/mol   energy change -316 ± 2 kJ/mol

* * *

From C[C@@](S)(N=O)[C@H](Br)C#N
- C[C@@]([S-])([NH+]=O)[C@H](Br)C#N: barrier 104 ± 3 kJ/mol   energy change 53 ± 3 kJ/mol  ([1,3] hydrogen shift)
- C[C@@]1([C@H](Br)C#N)SN1O: barrier 173 ± 9 kJ/mol   energy change 9 ± 3 kJ/mol
- C=C(S)C(Br)C#N.N=O: barrier 208 ± 3 kJ/mol   energy change 115 ± 3 kJ/mol
- C[C@](Br)(N=O)[C@@H](S)C#N: barrier 210 ± 3 kJ/mol   energy change 2 ± 3 kJ/mol
- C[C@@H](SN=O)[C@H](Br)C#N: barrier 234 ± 3 kJ/mol   energy change -25 ± 3 kJ/mol
- CC(=S)N=O.N=C=CBr: barrier 235 ± 3 kJ/mol   energy change 202 ± 9 kJ/mol
- C[C@]1(N=O)SC(=N)[C@H]1Br: barrier 245 ± 3 kJ/mol   energy change 16 ± 3 kJ/mol
- C=C(S)N=O.N=C=CBr: barrier 251 ± 3 kJ/mol   energy change 191 ± 3 kJ/mol

* * *

From C[Si](C)(C)CCCCO
- C=CCC[Si](C)(C)C.O: barrier 302 ± 3 kJ/mol   energy change 48 ± 3 kJ/mol  (loss of water)
- C[Si](C)(C)CCCC=O.[H][H]: barrier 382 ± 3 kJ/mol   energy change 98 ± 3 kJ/mol  (loss of hydrogen)
- C=O.CCC[Si](C)(C)C: barrier 392 ± 3 kJ/mol   energy change 76 ± 3 kJ/mol  (loss of formaldehyde)
- C.C=[Si](C)CCCCO: barrier 393 ± 3 kJ/mol   energy change 217 ± 3 kJ/mol  (loss of methane)

* * *

From CC(=C/N)/C(O)=C\F
- C/C(C=N)=C(\O)CF: barrier 124 ± 2 kJ/mol   energy change -32 ± 2 kJ/mol  ([1,5] hydrogen shift)
- CC(C=N)C(=O)CF: barrier 220 ± 2 kJ/mol   energy change -49 ± 2 kJ/mol
- CC(C=N)/C(O)=C\F: barrier 223 ± 2 kJ/mol   energy change 2 ± 2 kJ/mol

* * *

From CCC(C)(C)C(=C=C=O)OC
- CCC(C)(C)C(=O)C(C)=C=O: barrier 220 ± 2 kJ/mol   energy change -116 ± 2 kJ/mol  ([1,3] shift of a group)
- C=O.CCC(C)(C)C#CC=O: barrier 244 ± 2 kJ/mol   energy change 114 ± 2 kJ/mol  (loss of formaldehyde)
- COC1=C(C=O)CCC1(C)C: barrier 353 ± 2 kJ/mol   energy change -90 ± 2 kJ/mol
- COC1(C=C=O)CCC1(C)C: barrier 364 ± 2 kJ/mol   energy change 13 ± 2 kJ/mol

* * *

From CC(=O)CCCCc1ccc(F)cc1
- C/C(O)=C/CCCc1ccc(F)cc1: barrier 305 ± 4 kJ/mol   energy change 43 ± 4 kJ/mol  ([1,3] hydrogen shift)
- C=CCCc1ccc(F)cc1.CC=O: barrier 351 ± 4 kJ/mol   energy change 128 ± 4 kJ/mol  (loss of acetaldehyde)